Easiest reactions found, calculated (gas phase, no zero-point energy; products apart; closed-shell steps only; ±0.6 kcal/mol)

**C=C1CCNNC1(C)N**

| product | reaction energy (kcal/mol) | barrier (kcal/mol) | kind |
|---|---|---|---|
| C=C1CCN[N-]C1(C)[NH3+] | +56 | 58 | [1,3] hydrogen shift |
| C=C(CCNN)C(C)=N | +9 | 59 |  |
| C=C1[CH-]C[NH2+]NC1(C)N | +59 | 73 | hydrogen shift |
| C[C@@]1(N)N2NCC[C@]21C | +10 | 79 |  |
| C=CCCNNC(C)=N | +6 | 92 |  |
| C.C=C1CCNN=C1N | +1 | 96 | loss of methane |